Loss of ketene: 10 computed examples (electronic energies, gas phase; products apart; closed-shell steps only; ±2 kJ/mol)

(reaction energy; kJ/mol)
C=COC(=O)Cc1cccs1 | C=C=O.O=CCc1cccs1 | 109
C=COC(=O)CCc1ccccc1 | C=C=O.O=CCCc1ccccc1 | 111
C=COC(=O)CC(C)(C)C | C=C=O.CC(C)(C)CC=O | 115
C=COC(=O)CP(C)C | C=C=O.CP(C)CC=O | 98
CC(=O)O/N=C1\CO1 | C=C=O.[O-]/[NH+]=C1\CO1 | 235
CC(=O)C/C=N/N | C=C=O.C=CNN | 152
C=COC(=O)CC1CCC1 | C=C=O.O=CCC1CCC1 | 111
C=COC(=O)C[Si](C)(C)C | C=C=O.C[Si](C)(C)C[C]O | 320
C=COC(=O)COC(C)=O | C=C=O.C=COC(=O)CO | 156
CC(=O)O/N=C1\CO1 | C=C=O.O=NC1CO1 | 169